Isomers, calculated energies in kJ/mol (gas phase, electronic energies; best shapes found; from a machine-learned potential, ±3 kJ/mol)

| isomer | energy |
|---|---|
| O=C1CCC2=CN=NC12 | 0 |
| C#CCC1NN=CC1=O | 79 |
| C#CC1CC(=O)C=NN1 | 85 |
| C#CCCC(=O)C=[N+]=[N-] | 115 |
| C#CCC/N=N\C=C=O | 228 |
| O=C1C=NN2C=C2CC1 | 240 |

---

| isomer | energy |
|---|---|
| CN/[Si](N)=C/C=O | 0 |
| C/N=[Si](N)/C=C/O | 76 |
| CN[Si@@]1(N)[C@H]2O[C@H]21 | 186 |
| CN[Si]1(N)[C]OC1 | 241 |

---

| isomer | energy |
|---|---|
| C[C@H]1OC(=O)C[C@@]1(C)F | 0 |
| C=CC(C)(F)CC(=O)O | 48 |
| CC(=O)CC(C)(F)C=O | 83 |
| C[C@H]1OC(O)=C[C@@]1(C)F | 89 |
| CC(=O)C(C)(F)CC=O | 89 |
| C[C@@H](O)[C@](C)(F)C=C=O | 132 |
| C=C(O)OC(C)C(=C)F | 201 |

---

| isomer | energy |
|---|---|
| O=C1C=NN(B(O)O)C1 | 0 |
| O=C1C=NNC1B(O)O | 75 |
| [N-]=[N+]=CC(=O)CB(O)O | 113 |
| OB(O)Cc1cnno1 | 150 |
| [N-]=[N+]=CC1(O)CB(O)O1 | 239 |
| N#[N+]CC(=O)C[B-](=O)O | 273 |

---

| isomer | energy |
|---|---|
| [N-]=[N+]=CC(=O)CN | 0 |
| NCc1cnno1 | 27 |
| O=C1CN=NNC1 | 41 |
| [O-]C1=CN=NC[NH2+]1 | 87 |
| N=N/C=C(/[O-])C=[NH2+] | 100 |

---

| isomer | energy |
|---|---|
| C[C@H]1NCC[C@]1(C)O | 0 |
| C=NC(C)C(C)(C)O | 42 |
| C=[NH+][C-](C)C(C)(C)O | 166 |